Lowest calculated barriers found (gas phase, no zero-point energy; relative to the pair in contact; products in contact; closed-shell steps only)

Start: COC(=O)OC.[N-]=[N+]=[N-]
- CN=[N+]=[N-].COC(=O)[O-]: barrier 79 ± 3 kJ/mol, ΔE = -27 ± 3 kJ/mol  (substitution at carbon)

Start: COC(=O)OC[Si](C)(C)C.[N-]=[N+]=[N-]
- CN=[N+]=[N-].C[Si](C)(C)COC(=O)[O-]: barrier 78 ± 4 kJ/mol, ΔE = -33 ± 4 kJ/mol  (substitution at carbon)
- C=O.C[Si](C)(C)CO[C]O.[N-]=[N+]=[N-]: barrier 333 ± 9 kJ/mol, ΔE = 193 ± 4 kJ/mol  (loss of formaldehyde)

Start: COC(=O)OCCN.[N-]=[N+]=[N-]
- CN=[N+]=[N-].NCCOC(=O)[O-]: barrier 85 ± 3 kJ/mol, ΔE = -25 ± 3 kJ/mol  (substitution at carbon)
- COC(=O)OCCN=[N+]=[N-].[NH2-]: barrier 268 ± 3 kJ/mol, ΔE = 213 ± 3 kJ/mol  (substitution at carbon)

Start: COC(=O)OCCCl.[BH4-]
- B.CCOC(=O)OC.[Cl-]: barrier 78 ± 3 kJ/mol, ΔE = -58 ± 3 kJ/mol  (loss of chloride)
- B.C.O=C([O-])OCCCl: barrier 87 ± 3 kJ/mol, ΔE = -42 ± 3 kJ/mol  (loss of methane)
- O=COCCCl.[BH3-]OC: barrier 136 ± 3 kJ/mol, ΔE = -54 ± 3 kJ/mol
- COC=O.[BH3-]OCCCl: barrier 136 ± 3 kJ/mol, ΔE = -86 ± 3 kJ/mol
- OCCCl.[BH3-]C(=O)OC: barrier 164 ± 3 kJ/mol, ΔE = -90 ± 3 kJ/mol

Start: COC(=O)OCc1ccccc1.[BH4-]
- B.COC(=O)[O-].Cc1ccccc1: barrier 93 ± 4 kJ/mol, ΔE = -32 ± 4 kJ/mol
- COC(=O)[BH2-]OCc1ccccc1.[H][H]: barrier 219 ± 4 kJ/mol, ΔE = -78 ± 4 kJ/mol

Start: COC(=O)OCC1CO1.[BH4-]
- B.C.O=C([O-])OCC1CO1: barrier 83 ± 3 kJ/mol, ΔE = -42 ± 3 kJ/mol  (loss of methane)
- COC(=O)[O-].[BH3-][OH+]CC=C: barrier 186 ± 3 kJ/mol, ΔE = -154 ± 3 kJ/mol
- C=CCOC(=O)OC.[BH2-]=O.[H][H]: barrier 270 ± 9 kJ/mol, ΔE = -150 ± 3 kJ/mol  (loss of hydrogen)

Start: C=C(C)COC(=O)OC.[BH4-]
- B.C.C=C(C)COC(=O)[O-]: barrier 84 ± 3 kJ/mol, ΔE = -38 ± 3 kJ/mol  (loss of methane)
- COC=O.[BH3-]OCC(=C)C: barrier 137 ± 3 kJ/mol, ΔE = -72 ± 3 kJ/mol
- C=C(C)COC=O.[BH3-]OC: barrier 142 ± 3 kJ/mol, ΔE = -63 ± 3 kJ/mol
- CO.[BH3-]C(=O)OCC(=C)C: barrier 206 ± 3 kJ/mol, ΔE = -79 ± 3 kJ/mol
- C=C(C)COC1(OC)[BH2-]O1.[H][H]: barrier 209 ± 3 kJ/mol, ΔE = 70 ± 3 kJ/mol
- C=C(C)C=O.COC=O.[BH4-]: barrier 351 ± 3 kJ/mol, ΔE = 81 ± 3 kJ/mol
- BOC.C=C(C)CO[C-]=O.[H][H]: barrier 406 ± 9 kJ/mol, ΔE = 100 ± 3 kJ/mol  (loss of hydrogen)

Start: COC(=O)OCP(C)C.[BH4-]
- B.COC(=O)[O-].CP(C)C: barrier 91 ± 3 kJ/mol, ΔE = -49 ± 3 kJ/mol

Start: COC(=O)OCc1ccc(C#N)cc1.[BH4-]
- B.C.N#Cc1ccc(COC(=O)[O-])cc1: barrier 81 ± 4 kJ/mol, ΔE = -60 ± 4 kJ/mol  (loss of methane)

Start: COC(=O)OCOc1ccccc1.[BH4-]
- B.COC(=O)[O-].COc1ccccc1: barrier 101 ± 4 kJ/mol, ΔE = -24 ± 4 kJ/mol
- COC=O.[BH3-]OCOc1ccccc1: barrier 111 ± 4 kJ/mol, ΔE = -97 ± 4 kJ/mol

Start: COC(=O)OCC(F)(F)F.[BH4-]
- B.C.O=C([O-])OCC(F)(F)F: barrier 74 ± 3 kJ/mol, ΔE = -61 ± 3 kJ/mol  (loss of methane)
- CO.[BH3-]C(=O)OCC(F)(F)F: barrier 191 ± 3 kJ/mol, ΔE = -94 ± 3 kJ/mol

Start: COC(=O)OCC=O.[Br-]
- COC(=O)[O-].O=CCBr: barrier 237 ± 3 kJ/mol, ΔE = 36 ± 3 kJ/mol  (substitution at carbon)
- CBr.O=CCOC(=O)[O-]: barrier 249 ± 3 kJ/mol, ΔE = 20 ± 3 kJ/mol  (substitution at carbon)
- O=CCOC(=O)CO.[Br-]: barrier 421 ± 3 kJ/mol, ΔE = -11 ± 3 kJ/mol